Isomers, calculated energies in kJ/mol (gas phase, no zero-point energy; best shapes found; ±3 kJ/mol)

C=NC(=C=O)/C=C/N < C=N/C=C1\OC1C=N < C=NC#CO/C=C/N < N[C@H]1CN=C=C2O[C@@H]21 < NC1C=[O+][C-]=C=NC1
0, 120, 199, 295, 363

---

COC1=CC(C)NC1=O < COC1=CC(C)N=C1O < C=C/C=C(/OC)C(N)=O < CO/C=C/C(C)N=C=O < COc1cc(C)[nH]c1O < COC1=C([O-])[NH+]=C(C)C1 < COC1=C([O-])[NH2+]C(C)=C1
0, 46, 52, 61, 62, 163, 190

---

C[SiH2]CC(C)/C=N/N < C[SiH2]C/C(C)=C/NN < C[SiH2]CC(C)/C=[NH+]/[NH-]
0, 34, 96

---

C=C[C@]1(C)C(=O)[Si@@H](O)C=C1C < C/C=C(C)\C(C)=C/[Si](O)=C=O < C=CC(C)(C=O)/C(C)=C\[Si-]=[OH+] < C=C[C@]1(C)C(=O)[Si@H]2O[C@H]2[C@@H]1C
0, 116, 141, 186

---

NCCCC1CCNC1 < C=NCC(C)CCCN < C=NCCCCCCN < CCNC/C=C/CCN
0, 44, 52, 62

---

CN(C)C(O)CCO < COCCCN(C)O < CON(C)CCCO < C[N+](C)([O-])CCCO
0, 157, 160, 184